Isomers by computed energy, eV (electronic energies, gas phase; best shapes found; from a machine-learned potential)

COC(=N)C1CCN=C1C  0.00
C=C1NCCC1C(=N)OC  0.32 ± 0.03
C=N/C(C)=C(\C)C(=N)OC  0.99 ± 0.03
C=NC(C)C(=C)C(=N)OC  1.17 ± 0.03
C=C=NCCCC(=N)OC  1.30 ± 0.03

---

C/C=C\C(=O)[O-]  0.00
C=C/C=C(/[O-])O  0.51 ± 0.01
[O-]C1(O)C=CC1  2.24 ± 0.01
O=[C-]/C=C\CO  2.78 ± 0.01

---

CC1=C(/C=N/N)CSCC1Br  0.00
C=C1CSC[C@@H](Br)[C@]1(C)N=N  0.45 ± 0.03
C[C@]12C(=CN1N)CSC[C@H]2Br  0.96 ± 0.03

---

NNC(=S)NN  0.00
N/N=C(/S)NN  0.62 ± 0.02
NNC1(S)NN1  1.52 ± 0.02

---

C[Si](C)(C)NC(N)=S  0.00
C[Si](C)(C)SC(=N)N  0.53 ± 0.02
C[Si](C)(C)NC(=N)S  0.55 ± 0.02
C[Si](C)(C)/N=C(\N)S  0.70 ± 0.02
C[Si](C)(C)[NH2+]C(=N)[S-]  1.26 ± 0.02

---

C[C@H]1C(C=O)=CO[C@@H]1F  0.00
C[C@H]1C(C=O)=CO[C@H]1F  0.04 ± 0.03
O=CC1=COCC1CF  0.35 ± 0.03
CC(CF)=C(C=O)C=O  0.57 ± 0.03
CC(=C\F)/C(C=O)=C\O  0.58 ± 0.03
C=C(CF)/C(C=O)=C\O  0.65 ± 0.03
C=C(C)C(F)(C=O)C=O  0.85 ± 0.03

---

O=CNC1=NCC=CS1  0.00
C#CCNC(=S)NC=O  0.78 ± 0.03
C#CCN/C(S)=N\C=O  1.52 ± 0.03
OC1C=C=CNC(=S)N1  1.62 ± 0.03
C=C1CN1C(=S)NC=O  1.68 ± 0.03
C#CCN1C(=S)NC1O  1.91 ± 0.03
C=C1C[NH+]1C(=S)/N=C\[O-]  2.52 ± 0.03

---

NC(=S)NCF  0.00
N=C(N)SCF  0.56 ± 0.02
N=C(S)NCF  0.59 ± 0.02
N/C(S)=N\CF  0.62 ± 0.02
[NH3+]/C([S-])=N/CF  1.29 ± 0.02
N=C([S-])[NH2+]CF  1.37 ± 0.02
C=[NH+]C(N)(F)[S-]  1.76 ± 0.02

---

CC(=O)NC(N)=S  0.00
NC(=S)NCC=O  0.98 ± 0.02
N=C(N)SCC=O  1.43 ± 0.02
NC(=S)/N=C/CO  1.44 ± 0.02
NC(=S)/N=C\CO  1.55 ± 0.02
N=CCOC(N)=S  1.56 ± 0.02
NC(=S)NC1CO1  1.90 ± 0.02
N/C(S)=N\C1CO1  2.41 ± 0.02
N=C(S)NC1CO1  2.55 ± 0.02
[NH3+]/C([S-])=N/C1CO1  3.13 ± 0.02
N=C([S-])[NH2+]C1CO1  3.22 ± 0.02

---

COC(=O)[Si@H](Cl)[C@H](C)N  0.00
CO/C([O-])=[Si](\Cl)C(C)[NH3+]  1.10 ± 0.03
CO/C(O)=[Si](\Cl)C(C)N  1.90 ± 0.03